Computed reactions, easiest found (electronic energies, gas phase; reactants and products apart; closed-shell steps only)

Reactions of CCCOC(=O)CN=[N+]=[N-]
→ CCCOC(=O)C=N.N#N: activation energy 42.3 ± 2.1 kcal/mol, ΔE = -51.4 ± 0.7 kcal/mol  (loss of nitrogen)
→ CCCOC(=O)/C=N/N=N: activation energy 63.1 ± 0.8 kcal/mol, ΔE = 14.9 ± 0.7 kcal/mol  ([1,4] hydrogen shift)
→ CCCOC(=O)/C=N\N=N: activation energy 64.4 ± 0.7 kcal/mol, ΔE = 17.9 ± 0.7 kcal/mol  ([1,4] hydrogen shift)
→ C=N/N=N\C(=O)OCCC: activation energy 67.3 ± 0.7 kcal/mol, ΔE = 19.2 ± 0.7 kcal/mol  ([1,4] shift of a group)

Reactions of C=C(C)COC(C)=O.O
→ C=C(C)CO.CC(=O)O: activation energy 44.5 ± 0.4 kcal/mol, ΔE = 2.9 ± 0.4 kcal/mol
→ CC(=O)OCC(C)(C)O: activation energy 53.9 ± 0.4 kcal/mol, ΔE = -17.2 ± 0.4 kcal/mol  (addition)
→ CC(=O)OCC(C)CO: activation energy 60.9 ± 0.4 kcal/mol, ΔE = -11.4 ± 0.4 kcal/mol  (addition)
→ C.C=C(C)COC(=O)O: activation energy 84.4 ± 0.4 kcal/mol, ΔE = -3.8 ± 0.4 kcal/mol

Reactions of CP(C)c1ccc(CCO)o1
→ C=C1CC=C(P(C)C)O1.C=O: activation energy 52.1 ± 0.8 kcal/mol, ΔE = 37.5 ± 0.8 kcal/mol  (loss of formaldehyde)
→ C=Cc1ccc(P(C)C)o1.O: activation energy 70.6 ± 0.8 kcal/mol, ΔE = 9.9 ± 0.8 kcal/mol  (loss of water)
→ C=C1C=CC(P(C)C)O1.C=O: activation energy 78.4 ± 0.8 kcal/mol, ΔE = 36.0 ± 0.8 kcal/mol  (loss of formaldehyde)
→ CP(C)/C(O)=C/C=C=CCO: activation energy 87.9 ± 0.8 kcal/mol, ΔE = 38.7 ± 0.8 kcal/mol
→ CP(C)C12CC=C(CCO1)O2: activation energy 88.4 ± 0.8 kcal/mol, ΔE = 40.7 ± 0.8 kcal/mol
→ C=PC.OCCc1ccco1: activation energy 93.0 ± 0.8 kcal/mol, ΔE = 33.7 ± 0.8 kcal/mol
→ C=O.Cc1ccc(P(C)C)o1: activation energy 93.5 ± 0.8 kcal/mol, ΔE = 19.0 ± 0.8 kcal/mol  (loss of formaldehyde)

Reactions of CS(=O)(=O)CC(=O)OCCC(=O)O
→ CS(=O)(O)=CC(=O)OCCC(=O)O: activation energy 56.0 ± 0.9 kcal/mol, ΔE = 33.5 ± 0.9 kcal/mol  ([1,3] hydrogen shift)
→ C=CC(=O)O.CS(=O)(=O)CC(=O)O: activation energy 65.3 ± 0.9 kcal/mol, ΔE = 16.3 ± 0.9 kcal/mol
→ C=S(=O)(O)CC(=O)OCCC(=O)O: activation energy 66.6 ± 0.9 kcal/mol, ΔE = 45.4 ± 0.9 kcal/mol  ([1,3] hydrogen shift)
→ CCOC(=O)CS(C)(=O)=O.O=C=O: activation energy 76.2 ± 0.9 kcal/mol, ΔE = -6.0 ± 0.9 kcal/mol  (loss of carbon dioxide)